Lowest calculated barriers found (electronic energies, gas phase; products apart; closed-shell steps only; from a machine-learned potential)

{
  "reactant": "CC(C)=C=C=CC(C)(O)NO",
  "reactions_kcal_mol": [
    {
      "product": "CC(C)=C=C=C/C(C)=[NH+]/[O-].O",
      "barrier": 42,
      "reaction_energy": 9,
      "error": 1,
      "type": "loss of water"
    },
    {
      "product": "CC(C)=C=C=C/C(C)=N/O.O",
      "barrier": 59,
      "reaction_energy": -1,
      "error": 1,
      "type": "loss of water"
    },
    {
      "product": "CC(C)=C=C[C@@H]1ON[C@@]1(C)O",
      "barrier": 71,
      "reaction_energy": 2,
      "error": 1
    },
    {
      "product": "C.CC(C)=C=C=CC(=O)NO",
      "barrier": 87,
      "reaction_energy": -1,
      "error": 1,
      "type": "loss of methane"
    }
  ]
}


{
  "reactant": "CO/N=C\\[C@H]1C[C@@H](C)C1",
  "reactions_kcal_mol": [
    {
      "product": "C.CC1CC(=CN=O)C1",
      "barrier": 79,
      "reaction_energy": 22,
      "error": 2,
      "type": "loss of methane"
    },
    {
      "product": "COC[C@@H](C)C[C@H]1C=N1",
      "barrier": 84,
      "reaction_energy": -2,
      "error": 1
    }
  ]
}


{
  "reactant": "CC1(C)CNO/C(=N/F)C1",
  "reactions_kcal_mol": [
    {
      "product": "CC1(C)C/C(=N\\F)OC1N",
      "barrier": 66,
      "reaction_energy": -44,
      "error": 1
    },
    {
      "product": "C=C(C)CNOC(=C)NF",
      "barrier": 71,
      "reaction_energy": 33,
      "error": 1
    },
    {
      "product": "CC1(C)CN2OC2(NF)C1",
      "barrier": 71,
      "reaction_energy": 10,
      "error": 1
    },
    {
      "product": "CC(C)(C=C=NF)CNO",
      "barrier": 88,
      "reaction_energy": 31,
      "error": 1
    },
    {
      "product": "CC(C)(CF)CNOC#N",
      "barrier": 90,
      "reaction_energy": -22,
      "error": 1
    }
  ]
}


{
  "reactant": "CC#CP(N)C(C)(O)S",
  "reactions_kcal_mol": [
    {
      "product": "CC#CP(=[NH2+])=C(C)[S-].O",
      "barrier": 37,
      "reaction_energy": 11,
      "error": 1,
      "type": "loss of water"
    },
    {
      "product": "CC(=O)S.CC=C=PN",
      "barrier": 41,
      "reaction_energy": 10,
      "error": 1
    },
    {
      "product": "CC#CC(C)(O)P(N)S",
      "barrier": 41,
      "reaction_energy": -6,
      "error": 1
    },
    {
      "product": "CC#CP(=[NH2+])=C(C)[O-].S",
      "barrier": 46,
      "reaction_energy": 11,
      "error": 1,
      "type": "loss of hydrogen sulfide"
    },
    {
      "product": "C/C=C1/SC(C)(O)P1N",
      "barrier": 58,
      "reaction_energy": -19,
      "error": 1
    }
  ]
}


{
  "reactant": "C#C[C@@](C)(NC)[C@H](C)C(=O)[SiH3]",
  "reactions_kcal_mol": [
    {
      "product": "C#C/C(C)=C\\C.CN[SiH3].[C-]#[O+]",
      "barrier": 49,
      "reaction_energy": -1,
      "error": 1
    },
    {
      "product": "C=C=C(C)C(C)C(=O)[SiH3].C=N",
      "barrier": 50,
      "reaction_energy": 14,
      "error": 1
    },
    {
      "product": "C#C[C@@](C)(NC)[C@H](C)C(O)=[SiH2]",
      "barrier": 61,
      "reaction_energy": 28,
      "error": 1,
      "type": "[1,3] hydrogen shift"
    },
    {
      "product": "C[NH+]1[C-]2CCC(C(=O)[SiH3])C21C",
      "barrier": 79,
      "reaction_energy": 25,
      "error": 2
    },
    {
      "product": "C=C1N(C)[C@@]1(C)[C@H](C)C(=O)[SiH3]",
      "barrier": 85,
      "reaction_energy": 0,
      "error": 1
    },
    {
      "product": "C#CC(C)(CC)N(C)[SiH3].[C-]#[O+]",
      "barrier": 87,
      "reaction_energy": -12,
      "error": 1,
      "type": "loss of carbon monoxide"
    }
  ]
}


{
  "reactant": "C=C(O)C(CP)C(O)O",
  "reactions_kcal_mol": [
    {
      "product": "C/C(O)=C/CP.O=CO",
      "barrier": 35,
      "reaction_energy": 0,
      "error": 1,
      "type": "loss of formic acid"
    },
    {
      "product": "C/C(O)=C/C(O)O.C=P",
      "barrier": 45,
      "reaction_energy": 20,
      "error": 1
    },
    {
      "product": "C=C(O)C(C=O)CP.O",
      "barrier": 46,
      "reaction_energy": 12,
      "error": 1,
      "type": "loss of water"
    },
    {
      "product": "C=C(O)/C(=C/O)CP.O",
      "barrier": 70,
      "reaction_energy": 15,
      "error": 1,
      "type": "loss of water"
    },
    {
      "product": "C=C(O)CCP.O=CO",
      "barrier": 80,
      "reaction_energy": 1,
      "error": 1,
      "type": "loss of formic acid"
    },
    {
      "product": "C=C=C(CP)C(O)O.O",
      "barrier": 87,
      "reaction_energy": 29,
      "error": 1,
      "type": "loss of water"
    },
    {
      "product": "O[C@@H]1CO[C@@H](O)[C@H]1CP",
      "barrier": 89,
      "reaction_energy": -3,
      "error": 1
    },
    {
      "product": "C=C=O.OC(O)CCP",
      "barrier": 95,
      "reaction_energy": 16,
      "error": 1,
      "type": "loss of ketene"
    }
  ]
}


{
  "reactant": "C=CC(=C=S)OC(C)=N",
  "reactions_kcal_mol": [
    {
      "product": "CC(=N)OC1=CCC1=S",
      "barrier": 29,
      "reaction_energy": -5,
      "error": 1,
      "type": "ring closure (ring of 4)"
    },
    {
      "product": "C=CC(=O)C=S.CC#N",
      "barrier": 37,
      "reaction_energy": -6,
      "error": 1
    },
    {
      "product": "CC(=O)NCC=C=C=S",
      "barrier": 47,
      "reaction_energy": -11,
      "error": 1,
      "type": "[3,3] sigmatropic shift"
    },
    {
      "product": "C=CC1=[O+]C(=N)CC1[S-]",
      "barrier": 49,
      "reaction_energy": 14,
      "error": 2
    },
    {
      "product": "C=CC(=C=S)OC(=C)N",
      "barrier": 72,
      "reaction_energy": 12,
      "error": 1,
      "type": "[1,3] hydrogen shift"
    }
  ]
}


{
  "reactant": "C=C(O)CC#CNC",
  "reactions_kcal_mol": [
    {
      "product": "CNC#CCC(C)=O",
      "barrier": 59,
      "reaction_energy": -11,
      "error": 1,
      "type": "[1,3] hydrogen shift"
    },
    {
      "product": "C=C(O)/C=C\\[C]NC",
      "barrier": 63,
      "reaction_energy": 2,
      "error": 1,
      "type": "[1,2] hydrogen shift"
    },
    {
      "product": "CNC1=CCC(O)=C1",
      "barrier": 72,
      "reaction_energy": -38,
      "error": 1
    },
    {
      "product": "C#CO.C=C=CNC",
      "barrier": 82,
      "reaction_energy": 48,
      "error": 1
    }
  ]
}